Calculated reactions, lowest barriers found (gas phase, no zero-point energy; reactants and products apart; from a machine-learned potential, ±0.5 kcal/mol)

Start: CS.O/C=C/CF
* C=CC=O.CS.F, ΔE = 2.6 kcal/mol, barrier 35.7 kcal/mol  (loss of hydrogen fluoride)
* CSC(CO)CF, ΔE = -20.3 kcal/mol, barrier 52.0 kcal/mol  (addition)

Start: NC(=O)/C=C\O.O=[O+][O-]
* NC(=O)[C@@H]1OOO[C@@H]1O, ΔE = -48.6 kcal/mol, barrier 4.0 kcal/mol  ([3+2] cycloaddition)